Calculated reaction energies (gas phase, electronic energies; closed-shell steps only; from a machine-learned potential, ±2 kJ/mol)

# COc1ccc(C(=O)CC(C)=O)cc1
* C=C(O)CC(=O)c1ccc(OC)cc1, ΔE = 45 kJ/mol